Calculated relative energies of isomers, kcal/mol (gas phase, no zero-point energy; best shapes found; machine-learned potential)

C=C1C=CN(NC)C1=N  0.0
C=C(C#N)/C=C\NNC  7.7 ± 0.6
C=C/C=C\N(C#N)NC  20.8 ± 0.6
C=[NH+]n1ccc(C)c1[NH-]  32.6 ± 2.1

---

C[C@@H]1CC[C@](C=O)(CF)C1  0.0
CC1=C[C@@](C)(CF)[C@@H](O)C1  5.6 ± 0.7
C=C1C[C@@H](O)[C@](C)(CF)C1  8.2 ± 0.7
CC1=CC(C)(CF)COC1  11.2 ± 0.7
C=C(C)CC(C)(C=O)CF  16.0 ± 0.7
C[C@@]12C[C@@H](O1)[C@@](C)(CF)C2  20.8 ± 0.7
C=C(C)CO/C=C(\C)CF  32.0 ± 0.7

---

C=NC(=N)C(C)(CO)CF  0.0
CN1OCC(C)(CF)C1=N  18.4 ± 0.7
CNOCC(C)(C#N)CF  27.1 ± 0.7

---

O=c1socc1F  0.0
[O-]/C(F)=C1/C2O[S+]12  8.3 ± 0.5
O=CC1(F)OC1=S  21.4 ± 0.5
O=C/C(F)=C1/OS1  43.4 ± 0.5
O=C=C(F)/C=[O+]\[S-]  65.7 ± 0.5

---

CCC(C)BO  0.0
BOCCCC  17.7 ± 0.4
CC1[BH2-][OH+]CC1  43.1 ± 0.4

---

CC(=O)C([SiH3])C(C)(C)N  0.0
C=C(O)C([SiH3])C(C)(C)N  12.3 ± 0.6
CC1(C)N[C@@](C)(O)[C@H]1[SiH3]  14.0 ± 0.6
CC1(C)N[C@@](C)(O)[C@@H]1[SiH3]  14.8 ± 0.6